Calculated reaction path (gas phase, electronic energies; ±2 kJ/mol)

C[C@H]1O[C@@H](Cl)N1O → C/C=N\O.O=CCl (retro-[2+2] cycloaddition)

Reactant (Å):
C 0.30 -0.96 -1.18
C 0.35 -0.76 0.30
O 1.35 0.19 0.74
C 0.35 1.13 1.00
Cl 0.24 2.43 -0.22
N -0.69 0.09 0.92
O -1.78 0.37 0.08
H 1.23 -1.41 -1.51
H -0.52 -1.62 -1.44
H 0.16 -0.01 -1.70
H 0.48 -1.70 0.84
H 0.44 1.63 1.96
H -2.53 0.23 0.65

Transition state (Å), 162 kJ/mol above it:
C -0.01 -1.35 -1.18
C 0.24 -0.76 0.15
O 1.65 0.54 0.90
C 0.55 1.21 1.12
Cl 0.36 2.82 0.16
N -0.48 0.30 0.59
O -1.55 0.71 -0.18
H 0.93 -1.79 -1.53
H -0.73 -2.17 -1.08
H -0.38 -0.62 -1.89
H 0.77 -1.34 0.89
H 0.36 1.54 2.14
H -2.32 0.51 0.36

Product (Å), at -60 kJ/mol:
C -0.32 -1.68 -1.37
C 0.08 -0.79 -0.25
O 2.20 1.05 1.54
C 1.23 1.70 1.77
Cl 0.93 3.27 1.03
N -0.65 0.11 0.28
O -1.91 0.16 -0.34
H 0.47 -2.37 -1.62
H -1.22 -2.23 -1.12
H -0.56 -1.08 -2.25
H 1.07 -0.85 0.20
H 0.43 1.44 2.46
H -2.35 0.88 0.12

Bond lengths, start to saddle to product (Å; atoms in order): C2–O3 1.45, 2.06, 3.33; C4–N6 1.47, 1.47, 2.88